[1,3] shift of a group, calculated barrier and reaction energy (gas phase, electronic energies; closed-shell steps only)

(barrier, reaction energy; kcal/mol)
- CO/C(C)=C(\Cl)NO → COC(C)(O)C(=N)Cl: 35 ± 1, -50 ± 1
- SCC1=NC(Cl)CC1 → SCC1(Cl)CCC=N1: 44 ± 1, 1 ± 1
- CC(=C=O)COC=N → CC(=C=O)CNC=O: 45 ± 1, -15 ± 1
- C/N=C(\C)C1(S)CC1 → CC1=C(S)CCN1C: 50 ± 1, -18 ± 1
- F[C@H]1C[C@H]1N=C=S → FC1C=NC(=S)C1: 51 ± 2, -14 ± 1
- O=C1COC(F)C(=O)S1 → O=C1COC(F)C(=S)O1: 52 ± 1, 7 ± 1
- BC1=C(F)N(C)NC1 → BC1(/C(F)=N/C)CN1: 54 ± 2, -1 ± 1
- CNC(=O)C(CN)=C(C)C → CNC(C)(C)C(=C=O)CN: 58 ± 1, 27 ± 1
- O=C1C(=C=S)C1F → O=C1C=C1C(F)=S: 59 ± 1, -7 ± 1
- COC1=C(C)CCC=C1 → CC1(C)CCC=CC1=O: 74 ± 2, -26 ± 1
- C=C(N(C)CO)C(C)(C)CO → CC/C(=N/CO)C(C)(C)CO: 89 ± 1, -7 ± 1